Lowest calculated barriers found (electronic energies, gas phase; reactants and products apart; closed-shell steps only; machine-learned potential, ±2 kJ/mol)

reactant: C=C1N[Si@H](C)O[C@@H]1N
product: C/C(C=N)=[NH+]/[SiH](C)[O-]
barrier: 243 kJ/mol
reaction energy: 110 kJ/mol

reactant: C=C1N[Si@H](C)O[C@@H]1N
product: C[Si@H]1CC(=N)[C@@H](N)O1
barrier: 298 kJ/mol
reaction energy: 54 kJ/mol

reactant: C=C1N[Si@H](C)O[C@@H]1N
product: CC1=N[Si@H](C)O[C@@H]1N
barrier: 298 kJ/mol
reaction energy: -8 kJ/mol

reactant: C=C1N[Si@H](C)O[C@@H]1N
product: C[SiH]1NC(CN)=CO1
barrier: 324 kJ/mol
reaction energy: 32 kJ/mol

* * *

reactant: CCOS/C=N\CO
product: C=O.CCOSC=N
barrier: 205 kJ/mol
reaction energy: 71 kJ/mol

reactant: CCOS/C=N\CO
product: CC=O.OCNC=S
barrier: 221 kJ/mol
reaction energy: -66 kJ/mol

reactant: CCOS/C=N\CO
product: CCO.OCN=C=S
barrier: 245 kJ/mol
reaction energy: -45 kJ/mol

reactant: CCOS/C=N\CO
product: C=C.OC/N=C\SO
barrier: 270 kJ/mol
reaction energy: 79 kJ/mol

* * *

reactant: CC(=N)/N=C\O.CC(C)[SiH2]N
product: C/C(=N/CO)N[SiH](N)C(C)C
barrier: 104 kJ/mol
reaction energy: -119 kJ/mol

reactant: CC(=N)/N=C\O.CC(C)[SiH2]N
product: C/C(N)=N/C(O)C(C)(C)[SiH2]N
barrier: 218 kJ/mol
reaction energy: -55 kJ/mol

reactant: CC(=N)/N=C\O.CC(C)[SiH2]N
product: CC(=N)/N=C\[SiH](N)C(C)C.O
barrier: 282 kJ/mol
reaction energy: 6 kJ/mol